Isomers, calculated energies in kcal/mol (gas phase, electronic energies; best shapes found)

CC1=NCCBC1 < BC1=C(C)NCC1 < BC1CCN=C1C < BC1CCNC1=C < B/C=C(C)\N=C/C < [BH3-]C1CC=[N+]=C1C
0.0, 3.5 ± 0.5, 11.7 ± 0.5, 20.6 ± 0.5, 22.2 ± 0.5, 31.0 ± 0.5

O=CC1=NCCC1O < O/C=C1/N=CCC1O < CCN=C(C=O)C=O < O[C@@H]1O[C@H]2CCN=C12 < O=CCCN=C=CO
0.0, 5.3 ± 0.6, 15.7 ± 0.6, 32.2 ± 0.6, 34.8 ± 0.6

O=COCC(F)F < F[C@@H]1OC[C@H](F)O1 < O=COC(F)CF
0.0, 3.0 ± 0.5, 3.6 ± 0.5

N#CC(=O)S/N=C/N < N#CC(=S)O/N=C/N < N#CC(=S)ONC=N < N#CC(=S)C(N)N=O < NC(N=O)N=C=C=S
0.0, 34.1 ± 0.6, 44.3 ± 0.6, 55.1 ± 0.6, 93.5 ± 2.1